Loss of hydrogen chloride: 5 computed examples (gas phase, no zero-point energy; products apart; closed-shell steps only; machine-learned potential, ±0.6 kcal/mol)

(barrier, reaction energy; kcal/mol)
- NSNCC(Cl)CO → Cl.NSNC/C=C/O: 60.6, 18.0
- C/C(Cl)=C/C(C)N → C=C=CC(C)N.Cl: 65.8, 32.6
- OCC/C(=C/CCl)C1CC1 → C=CC(CCO)=C1CC1.Cl: 44.5, 23.4
- CC[C@H](Cl)[C@H](N)OC → C/C=C/C(N)OC.Cl: 58.5, 18.5
- CC1=CCC(S)(Cl)O1 → CC1=CCC(=S)O1.Cl: 27.4, 2.9